Loss of ethylene: 6 computed examples (gas phase, no zero-point energy; products apart; closed-shell steps only)

(reaction energy, barrier; kcal/mol)
C=CC(N)(O)C#CC>>C=C.CC#CC(N)=O  -2.4 ± 0.6  74.7 ± 0.6
CCOC1(F)CC(C)=CC[SiH2]1>>C=C.CC1=CC[SiH2]C(O)(F)C1  18.1 ± 0.8  68.3 ± 0.8
CCN1C(=S)SNCC1N=O>>C=C.O=NC1CNSC(=S)N1  24.7 ± 0.8  86.5 ± 0.8
CCN=C=C=C1CCCO1>>C=C.N#C/C=C1\CCCO1  -17.6 ± 0.7  34.9 ± 0.7
CCN=C=C(C)C>>C=C.CC(C)C#N  -4.7 ± 0.5  38.2 ± 0.5
C#C/C(C)=C(\C)OCC>>C#C/C(C)=C(\C)O.C=C  15.6 ± 0.4  66.6 ± 0.4